Computed reactions, easiest found (gas phase, no zero-point energy; relative to separate molecules; from a machine-learned potential, ±0.9 kcal/mol)

C=C(NC)NC.O=NSN1CC1

| product | reaction energy (kcal/mol) | barrier (kcal/mol) |
|---|---|---|
| CNC(CN=O)(NC)SN1CC1 | -8.8 | 12.1 |